Easiest reactions found, calculated (gas phase, no zero-point energy; reactants and products apart)

C=C=O.C=[N+]=[N-]

| product | barrier (kJ/mol) | reaction energy (kJ/mol) |
|---|---|---|
| C=C1N=NCO1 | 83 ± 2 | -109 ± 2 |
| O=C1CCN=N1 | 115 ± 2 | -168 ± 2 |
| C=NN=C.[C-]#[O+] | 139 ± 2 | -76 ± 2 |

C=[N+]=[N-].NC(=O)C=C=O

| product | barrier (kJ/mol) | reaction energy (kJ/mol) |
|---|---|---|
| NC(=O)/C=C1\N=NCO1 | 93 ± 3 | -109 ± 3 |
| C=[N+]=NC(=O)/C=C(\N)[O-] | 99 ± 3 | 60 ± 9 |
| NC(=O)C1CN=NC1=O | 108 ± 3 | -165 ± 3 |
| N#N.NC1(C=C=O)CO1 | 133 ± 3 | -123 ± 3 |
| NC1(C=C=O)N=NCO1 | 146 ± 3 | -18 ± 3 |

C=[N+]=[N-].O=C=CBr

| product | barrier (kJ/mol) | reaction energy (kJ/mol) |
|---|---|---|
| Br/C=C1/CN=NO1 | 10 ± 2 | -67 ± 2 |
| N#[N+]C/C([O-])=C\Br | 22 ± 2 | 1 ± 2 |
| Br/C=C1/N=NCO1 | 52 ± 3 | -134 ± 2 |
| O=C1N=NCC1Br | 105 ± 2 | -185 ± 2 |
| C=N/N=C\Br.[C-]#[O+] | 132 ± 2 | -118 ± 2 |

CNC.CSC=C=O

| product | barrier (kJ/mol) | reaction energy (kJ/mol) |
|---|---|---|
| CNC.CSC#CO | 114 ± 2 | 139 ± 2 |

C=CCC=C=O.CNC

| product | barrier (kJ/mol) | reaction energy (kJ/mol) |
|---|---|---|
| C=CC/C=C(\[O-])[NH+](C)C | -5 ± 3 | -25 ± 3 |
| C=CCCC(=O)CNC | 198 ± 3 | -125 ± 3 |
| CNCCCCC=C=O | 381 ± 3 | -104 ± 3 |

CNC.COC=C=O

| product | barrier (kJ/mol) | reaction energy (kJ/mol) |
|---|---|---|
| CNCC(C=O)OC | 139 ± 3 | -153 ± 2 |
| CNCC([C]O)OC | 283 ± 2 | 49 ± 2 |

CN(C)C=C=O.CNC

| product | barrier (kJ/mol) | reaction energy (kJ/mol) |
|---|---|---|
| CN(C)/C=C(\[O-])[NH+](C)C | -14 ± 3 | -35 ± 3 |
| CN(C)C([C-]=O)[NH+](C)C | 126 ± 3 | 111 ± 3 |

CNC.O=C=CC1CC1

| product | barrier (kJ/mol) | reaction energy (kJ/mol) |
|---|---|---|
| C[NH+](C)/C([O-])=C/C1CC1 | -6 ± 3 | -20 ± 3 |

CBC.O=C=Cc1ccc(C(F)(F)F)cc1

| product | barrier (kJ/mol) | reaction energy (kJ/mol) |
|---|---|---|
| CB(C)O/C=C/c1ccc(C(F)(F)F)cc1 | 42 ± 5 | -234 ± 5 |

CBC.O=C=CBr

| product | barrier (kJ/mol) | reaction energy (kJ/mol) |
|---|---|---|
| CB(C)O/C=C\Br | 27 ± 2 | -256 ± 2 |
| CBO/C(C)=C\Br | 82 ± 2 | -229 ± 2 |
| CBO/C(C)=C/Br | 98 ± 2 | -225 ± 2 |

CBC.O=C=Cc1ccccc1

| product | barrier (kJ/mol) | reaction energy (kJ/mol) |
|---|---|---|
| CB(C)O/C=C\c1ccccc1 | 33 ± 4 | -236 ± 4 |
| CB(C)C1(C=C=O)C=CCC=C1 | 187 ± 4 | 22 ± 4 |
| CB(C)C(=O)/C=C1\C=CC=CC1 | 262 ± 4 | -2 ± 4 |

CBC.COc1ccc(C=C=O)cc1

| product | barrier (kJ/mol) | reaction energy (kJ/mol) |
|---|---|---|
| COC1=CC(B(C)C)/C(=C\C=O)C=C1 | 60 ± 4 | -37 ± 4 |
| CBCC1C=C(OC)C=C/C1=C/C=O | 227 ± 9 | 28 ± 4 |